[1,3] hydrogen shift, calculated reaction energy (electronic energies, gas phase; closed-shell steps only; ±0.6 kcal/mol)

reaction energy in kcal/mol
C/N=C(/O)[C@]1([C@@H](C)O)NO1 | CNC(=O)[C@]1([C@@H](C)O)NO1 | -17.9
CCP/C(C)=N/C | CC/P=C(\C)NC | -1.2
CC(=O)NCOC=O | C/C(O)=N\COC=O | +14.3
C=C(S)C(C)(N)OCO | CC(=S)C(C)(N)OCO | -2.8
CC1CC(=O)C(=S)C1 | CC1C=C(S)C(=O)C1 | -9.2
CCSC(SC(=N)Cl)C(F)=S | CCS/C(SC(=N)Cl)=C(\F)S | +6.6
CNC(F)=C(C)C | C/N=C(\F)C(C)C | -10.8
O=COC[N+](=O)[O-] | O=CO/C=[N+](\[O-])O | +17.4
CN1C(=O)CCCC1=C=O | CN1C(=C=O)CCC=C1O | +23.4
CO[Si](C)(CSC)C(C)=N | C=C(N)[Si](C)(CSC)OC | +0.5
CC(=O)[C@H]1SC[C@@](C)(F)[C@@H]1C | C/C(O)=C1\SC[C@@](C)(F)[C@@H]1C | +9.5
CC/N=C(\Cl)CC | C/C=C(\Cl)NCC | +10.5
C/N=C1\C=C[C@H](C)O[C@H]1C | CNC1=C(C)OC(C)C=C1 | +2.8
CCC#CC(=S)/C(C)=C\F | C=C(CF)C(=S)C#CCC | +1.4
C=C(P)OC(C)=O | C=C(O)OC(=C)P | +26.6